Easiest reactions found, calculated (gas phase, electronic energies; relative to separate molecules; from a machine-learned potential, ±0.03 eV)

reactant: CC1=CC(O)S1.SN1C=C1
product: C[C-]1C2C3C(N3S)[S+]1C2O
barrier: 0.62 eV
reaction energy: -0.54 eV

reactant: CC1=CC(O)S1.SN1C=C1
product: CC1=C[C@H](O[C@@H]2CN2S)S1
barrier: 1.50 eV
reaction energy: -2.31 eV